Easiest reactions found, calculated (gas phase, no zero-point energy; reactants and products apart; closed-shell steps only; machine-learned potential)

Start: C#C[C@@H]1[C@@H]2C[C@H]12.CSCC(=O)O
* C=C(OC(=O)CSC)[C@H]1[C@H]2C[C@H]21, barrier 205 ± 4 kJ/mol; energy change -105 ± 4 kJ/mol


Start: C=C1CC(S)C1
* C=C(C)CC=S, barrier 166 ± 2 kJ/mol; energy change -30 ± 2 kJ/mol


Start: CC1CC(=S)C1=C=S
* C=CCC(=S)C#CS, barrier 185 ± 2 kJ/mol; energy change 71 ± 2 kJ/mol
* C=CC.S=C=C=C=S, barrier 225 ± 2 kJ/mol; energy change 53 ± 2 kJ/mol


Start: CCO/C(=N/C)C(C)=O
* C=N/C(OCC)=C(/C)O, barrier 182 ± 3 kJ/mol; energy change 51 ± 3 kJ/mol
* C=C.CNC(=O)C(C)=O, barrier 200 ± 3 kJ/mol; energy change -2 ± 3 kJ/mol
* C=N[C@]1(OCC)O[C@H]1C, barrier 279 ± 3 kJ/mol; energy change 109 ± 3 kJ/mol
* C/N=C(/O)C(C)=O.C=C, barrier 291 ± 3 kJ/mol; energy change 76 ± 3 kJ/mol
* C=C=O.CCO/C=N/C, barrier 358 ± 3 kJ/mol; energy change 107 ± 3 kJ/mol


Start: CC(C)C1(C)OCCS1
* C=C(OCCS)C(C)C, barrier 236 ± 3 kJ/mol; energy change 69 ± 3 kJ/mol
* CC(C)=C(C)OCCS, barrier 258 ± 3 kJ/mol; energy change 80 ± 3 kJ/mol
* C=C(SCCO)C(C)C, barrier 281 ± 3 kJ/mol; energy change 63 ± 3 kJ/mol
* C=CSC(C)(O)C(C)C, barrier 327 ± 3 kJ/mol; energy change 46 ± 3 kJ/mol
* CC(C)C1CSCCO1, barrier 368 ± 3 kJ/mol; energy change 7 ± 3 kJ/mol
* CC1SCCOC1(C)C, barrier 370 ± 3 kJ/mol; energy change -3 ± 3 kJ/mol


Start: CO[C@@]1(C)O[C@@H](C)O1
* CC=O.COC(C)=O, barrier 120 ± 1 kJ/mol; energy change -42 ± 1 kJ/mol